Loss of formaldehyde, calculated (gas phase, electronic energies; products apart; closed-shell steps only; machine-learned potential)

reaction energy, barrier in kcal/mol
C=C=CC(=C)COC | C=C=CC(=C)C.C=O | 7.1 ± 0.3 | 50.3 ± 0.3
C#CCCON=O | C=C=CN=O.C=O | 14.0 ± 0.5 | 50.4 ± 0.5
C#CC(C)(CN)OC | C=C=C(C)CN.C=O | 10.2 ± 0.6 | 47.4 ± 0.6
CSCON=O | C=O.CSN=O | 8.4 ± 0.4 | 28.7 ± 0.4
O=NOCc1cccs1 | C=O.O=Nc1cccs1 | 14.9 ± 0.6 | 58.5 ± 0.6
O=NOCS | C=O.O=NS | 9.5 ± 0.4 | 29.9 ± 0.3
COC(N)=C=NC(F)CF | C=O.NC#CNC(F)CF | 21.6 ± 0.7 | 53.1 ± 0.7
CO/C(Br)=C(/C)SCO | C=O.CO[C@]1(Br)S[C@@H]1C | 16.5 ± 0.6 | 57.6 ± 0.6
O=NOCCCO | C=O.CCON=O | 18.5 ± 0.5 | 95.8 ± 0.5
O=NOCBr | C=O.O=NBr | 5.8 ± 0.4 | 19.5 ± 0.3
CO/C=N\C(=O)C#N | C=NC(=O)C#N.C=O | 24.8 ± 0.6 | 75.4 ± 0.6
C[Si](C)(C)CON=O | C=O.C[Si](C)(C)N=O | 12.8 ± 2.1 | 36.9 ± 0.6